Calculated start, saddle point and product (gas phase, electronic energies; ±3 kJ/mol)

CC1=C2OCN(CC=C1)C2C → C=[N+]1CC=CC(C)=C([O-])C1C (ring opening)

Reactant (Å):
C -1.839 -1.905 -0.879
C -0.572 -1.404 -0.242
C 0.161 -0.420 -0.788
O -0.383 0.494 -1.679
C -0.352 1.712 -0.851
N 0.426 1.443 0.359
C -0.387 0.957 1.523
C -0.290 -0.505 1.971
C -0.358 -1.606 1.199
C 1.274 0.322 -0.112
C 2.381 0.782 -1.043
H -1.638 -2.438 -1.807
H -2.496 -1.067 -1.122
H -2.370 -2.577 -0.208
H 0.124 2.483 -1.450
H -1.374 1.994 -0.601
H -0.107 1.568 2.380
H -1.439 1.176 1.319
H -0.201 -0.633 3.045
H -0.370 -2.589 1.655
H 1.702 -0.201 0.732
H 3.004 1.514 -0.531
H 1.991 1.228 -1.954
H 3.002 -0.068 -1.325

Transition state (Å), 48 kJ/mol above it:
C -1.719 -2.136 -0.910
C -0.589 -1.412 -0.235
C 0.023 -0.356 -0.847
O -0.461 0.391 -1.793
C -0.226 2.062 -0.602
N 0.378 1.434 0.412
C -0.440 0.986 1.574
C -0.312 -0.464 2.003
C -0.401 -1.549 1.202
C 1.198 0.338 -0.150
C 2.279 0.803 -1.106
H -1.388 -2.648 -1.811
H -2.485 -1.418 -1.216
H -2.174 -2.868 -0.245
H 0.387 2.488 -1.376
H -1.217 2.463 -0.445
H -0.163 1.616 2.417
H -1.486 1.196 1.341
H -0.191 -0.610 3.069
H -0.440 -2.528 1.669
H 1.635 -0.227 0.664
H 2.894 1.573 -0.644
H 1.862 1.174 -2.038
H 2.917 -0.047 -1.343

Product (Å), at -3 kJ/mol:
C -1.569 -2.508 -0.889
C -0.782 -1.435 -0.193
C -0.130 -0.477 -0.992
O -0.258 -0.296 -2.214
C 0.342 2.687 0.014
N 0.326 1.468 0.394
C -0.632 0.997 1.474
C -0.386 -0.362 2.000
C -0.630 -1.457 1.215
C 0.997 0.372 -0.295
C 2.038 0.835 -1.279
H -1.152 -2.715 -1.874
H -2.616 -2.233 -1.036
H -1.556 -3.426 -0.299
H 0.932 2.980 -0.840
H -0.269 3.401 0.546
H -0.616 1.766 2.243
H -1.590 1.006 0.946
H -0.157 -0.461 3.050
H -0.728 -2.421 1.709
H 1.418 -0.228 0.514
H 2.784 1.471 -0.800
H 1.581 1.345 -2.124
H 2.536 -0.044 -1.677

Changing bonds at start, saddle and product (Å; atoms numbered as listed): O4-C5 1.47, 2.07, 3.77